Isomers by computed energy, kcal/mol (gas phase, no zero-point energy; best shapes found; ±0.6 kcal/mol)

isomer,energy
O=CNCC(F)S,0.0
OC/N=C/C(F)S,25.0
OC/N=C\C(F)S,27.2
C=[N+]([O-])CC(F)S,57.8
FC(S)CN1CO1,67.7

isomer,energy
CNC1=C(C)CCC1,0.0
CC1CCNC12CC2,12.5
C=C(C)C1(NC)CC1,26.5
CC1(C)CNC12CC2,30.3
CN[C@]12C[C@H]1C2(C)C,45.7

isomer,energy
COc1ccc(C(Br)CO)cc1,0.0
COC1=CC=C2[C@H](Br)CO[C@H]2C1,23.4
COC1C=CC(=C(Br)CO)C=C1,35.3
COC1=CC[C@]2(C=C1)OC[C@H]2Br,42.0

isomer,energy
BC#CN1C=COC1C,0.0
BC#CN(C=C)CC=O,4.8
BC=C=N/C=C\OC=C,6.0
B[C@H]1[C]N2C=CO[C@H]2C1,18.6
B=C=C1[C@H]2CO[C@H](C)N12,28.3
[BH2-]=C=C=[N+]1C[C]OC1C,39.1

isomer,energy
CCC(CC(F)B(F)S)=[N+]=[N-],0.0
CC[C@]1(F)C[C@@H](F)B(S)N=N1,20.5
CCC(F)(CCF)/N=N\B=S,29.2

isomer,energy
C=C(C)C(Br)CO,0.0
CC/C=C(/Br)CO,4.3
OC(Br)CC1CC1,5.7
OCC(Br)C1CC1,7.3